Loss of propene, calculated reaction energy and barrier (electronic energies, gas phase; products apart; closed-shell steps only; machine-learned potential)

reaction energy, barrier in kcal/mol
CC(C)OC#CS>>C=CC.O=C=CS  -10.0 ± 0.5  31.1 ± 0.5
CCCC(C)(CBr)N=S>>C/C(CBr)=N\S.C=CC  4.3 ± 2.1  36.6 ± 2.1
CCCO/C(F)=N/C(=O)N=O>>C=CC.O=NC(=O)NC(=O)F  -1.2 ± 2.1  41.9 ± 2.1
CC(C)OC#CS>>C=CC.OC#CS  21.1 ± 0.5  55.5 ± 0.6
C=CCC(C)(C)COC>>C=CC.COC=C(C)C  20.6 ± 0.4  58.4 ± 2.0
CCCC/C(C)=N\[SiH2]C>>C=C(C)N[SiH2]C.C=CC  22.1 ± 0.6  59.7 ± 0.6
CC(C)C(O)C(=O)CO>>C=CC.O/C=C(\O)CO  34.5 ± 0.4  59.9 ± 0.4
C=CCC(C)(C)COC>>C=C(C)COC.C=CC  24.0 ± 0.4  61.4 ± 0.4
CC(C)OC(N)N(C)C>>C=CC.CN(C)C(N)O  17.6 ± 0.6  70.7 ± 0.6
C=C(C)C(C)(CS)CCSN>>C/C(=C\S)CCSN.C=CC  21.9 ± 0.8  75.2 ± 2.1
CC[Si](F)(CC)C(C)C>>C=CC.CC[SiH](F)CC  31.3 ± 0.6  82.7 ± 0.6
CSCBN(C)C(C)C>>C=CC.CNBCSC  18.6 ± 0.6  97.0 ± 0.6